Computed reactions, easiest found (gas phase, electronic energies; products apart; closed-shell steps only; from a machine-learned potential)

# COC(CF)(OC)N(C)C
→ CO.CO/C(=C\F)N(C)C: barrier 51 ± 1 kcal/mol   ΔE = 23 ± 1 kcal/mol  (loss of methanol)
→ CN(C)C.COC(=O)CF: barrier 63 ± 1 kcal/mol   ΔE = -9 ± 1 kcal/mol
→ CN(C)C(=O)CF.COC: barrier 72 ± 1 kcal/mol   ΔE = -5 ± 1 kcal/mol

# C#CCC(C)(OC)OC
→ C=C(OC)OC.C=C=C: barrier 64 ± 1 kcal/mol   ΔE = 25 ± 1 kcal/mol
→ C#CCC(=C)OC.CO: barrier 66 ± 1 kcal/mol   ΔE = 21 ± 1 kcal/mol  (loss of methanol)
→ C#C/C=C(/C)OC.CO: barrier 67 ± 1 kcal/mol   ΔE = 18 ± 1 kcal/mol  (loss of methanol)
→ C=C1COC(C)(OC)C1: barrier 83 ± 2 kcal/mol   ΔE = -34 ± 1 kcal/mol

# COCC(OC)(OC)[Si](C)(C)C
→ CO.CO/C=C(\OC)[Si](C)(C)C: barrier 60 ± 1 kcal/mol   ΔE = 12 ± 1 kcal/mol  (loss of methanol)
→ CO.COCC1(OC)C[Si]1(C)C: barrier 72 ± 1 kcal/mol   ΔE = 34 ± 1 kcal/mol  (loss of methanol)

# C=CCC(CP(C)C)(OC)OC
→ C=CC/C(=C/P(C)C)OC.CO: barrier 66 ± 1 kcal/mol   ΔE = 22 ± 1 kcal/mol  (loss of methanol)
→ CO[C@]1(CP(C)C)C[C@H](C)CO1: barrier 92 ± 1 kcal/mol   ΔE = -23 ± 1 kcal/mol

# COC(CNC(C)=O)(OC)C(F)(F)F
→ C=C=O.COC(CN)(OC)C(F)(F)F: barrier 79 ± 1 kcal/mol   ΔE = 43 ± 1 kcal/mol  (loss of ketene)
→ C.COC(CN=C=O)(OC)C(F)(F)F: barrier 90 ± 1 kcal/mol   ΔE = 19 ± 1 kcal/mol  (loss of methane)

# C=CC(Cc1cccs1)(OC)OC
→ C/C=C(/Cc1cccs1)OC.C=O: barrier 47 ± 1 kcal/mol   ΔE = 13 ± 1 kcal/mol  (loss of formaldehyde)
→ C=C1SC=CC1CC=C(OC)OC: barrier 50 ± 1 kcal/mol   ΔE = 17 ± 1 kcal/mol  ([3,3] sigmatropic shift)
→ COC1(OC)C=C2SC=CC2CC1: barrier 87 ± 2 kcal/mol   ΔE = -4 ± 1 kcal/mol
→ COC1(OC)C=C[C@H]2C=C[C@H](C1)S2: barrier 108 ± 1 kcal/mol   ΔE = 81 ± 1 kcal/mol

# COC(=O)CC(CC#N)(OC)OC
→ C=C(O)OC.COC(=CC#N)OC: barrier 66 ± 1 kcal/mol   ΔE = 45 ± 1 kcal/mol
→ CO/C(O)=C/C(CC#N)(OC)OC: barrier 80 ± 1 kcal/mol   ΔE = 24 ± 1 kcal/mol  ([1,3] hydrogen shift)
→ COC(=O)CC(C=C=N)(OC)OC: barrier 83 ± 1 kcal/mol   ΔE = 31 ± 1 kcal/mol
→ C=O.COC(C[C]O)(CC#N)OC: barrier 108 ± 1 kcal/mol   ΔE = 90 ± 1 kcal/mol  (loss of formaldehyde)

# COC(CCC#N)(OC)C(C)C
→ C=O.COC(CCC#N)C(C)C: barrier 90 ± 1 kcal/mol   ΔE = 15 ± 1 kcal/mol  (loss of formaldehyde)